Isomers by computed energy, kJ/mol (gas phase, no zero-point energy; best shapes found; from a machine-learned potential, ±2 kJ/mol)

| isomer | energy |
|---|---|
| CC(C=C=O)P(C)C | 0 |
| CC(O)=C=CP(C)C | 69 |
| CC(C#CO)P(C)C | 122 |